Isomers, calculated energies in eV (gas phase, electronic energies; best shapes found; from a machine-learned potential, ±0.02 eV)

CCC(=O)SCF < CCC(=S)OCF < C/C=C(\O)SCF
0.00, 0.38, 0.72

C/C=C1\CCC[SiH2]C1 < C=C[SiH2]C(C)C(=C)C < C[C@@H]1[C@@H]2[SiH2][C@@H]2C[C@@H]1C < C/C=C(/C)CC1C[SiH2]1 < C/C=C(/C)CC(C)=[SiH2]
0.00, 0.92, 1.03, 1.58, 1.95